Calculated reactions, lowest barriers found (electronic energies, gas phase; reactants and products apart; closed-shell steps only)

From Oc1cnon1
1. O=c1cno[nH]1; ΔE = 8.6 ± 0.4 kcal/mol; Ea = 59.0 ± 0.4 kcal/mol  ([1,3] hydrogen shift)
2. N=C=C(O)N=O; ΔE = 38.2 ± 0.4 kcal/mol; Ea = 74.3 ± 0.5 kcal/mol
3. N#C/C([OH2+])=N\[O-]; ΔE = 63.9 ± 0.4 kcal/mol; Ea = 101.8 ± 0.4 kcal/mol

---

From O/C=C\C1CO1
1. O=C/C=C\CO; ΔE = -15.1 ± 0.3 kcal/mol; Ea = 19.2 ± 0.2 kcal/mol
2. O=CC/C=C\O; ΔE = -20.4 ± 0.2 kcal/mol; Ea = 51.6 ± 2.0 kcal/mol
3. CO/C=C/C=O; ΔE = -14.1 ± 0.2 kcal/mol; Ea = 54.2 ± 0.2 kcal/mol
4. CO/C=C\C=O; ΔE = -10.1 ± 0.2 kcal/mol; Ea = 56.1 ± 0.2 kcal/mol
5. CC(=O)/C=C\O; ΔE = -36.8 ± 0.2 kcal/mol; Ea = 66.7 ± 2.0 kcal/mol
6. OC=C=CCO; ΔE = 7.7 ± 0.2 kcal/mol; Ea = 76.2 ± 0.3 kcal/mol

---

From C#N.O/C=C\c1ccc(C(F)(F)F)cc1
1. N=CC(C=O)c1ccc(C(F)(F)F)cc1; ΔE = -12.1 ± 1.1 kcal/mol; Ea = 25.1 ± 1.1 kcal/mol  (addition)

---

From CO.O/C=C/O
1. COC(O)CO; ΔE = -27.9 ± 0.2 kcal/mol; Ea = 50.2 ± 0.3 kcal/mol  (addition)
2. CC(O)C=O.O; ΔE = -29.6 ± 0.3 kcal/mol; Ea = 64.4 ± 0.3 kcal/mol